Addition: 15 computed examples (gas phase, no zero-point energy; relative to separate molecules; closed-shell steps only; from a machine-learned potential, ±3 kJ/mol)

(barrier, reaction energy; kJ/mol)
- C[C@H]1[C@@H](Br)N1C.O=C/C=C1/CN1 → CN1[C@@H](C[C@]2(/C=C\O)CN2)[C@H]1Br: 223, -105
- C=NC(O)NS.CNCN=O → CN/C=N\ON(C)C(O)NS: 184, -19
- C=C1CC1CN.S=c1occn1Cl → C=C1C[C@H]1CN[C@@H]1COC(=S)N1Cl: 196, -84
- CC=C=C=C=O.[SiH3]C1=NN1 → C=CC(=C=C=O)C1([SiH3])NN1: 110, -157
- C/N=C(/N)C=O.C1CSCNO1 → C/N=C(/N)C(O)N1CSCCO1: 96, -79
- N/C(Br)=C(\O)Cl.N/C(Br)=C\Cl → N=C(Br)[C@H](Cl)[C@](N)(Br)[C@H](O)Cl: 152, -110
- CPCC1CO1.Cl/C=C/C1CN1 → CP[C@@H]([C@H]1CO1)[C@H](Cl)C[C@H]1CN1: 365, -111
- C=C(F)NN.CSC=C=O → CS/C=C(/O)C/C(F)=N/N: 40, -134
- FC1C=C1.NBC/C=C\S → NBC[C@H](C=S)[C@H]1C[C@@H]1F: 73, -176
- O=C1C=C(Cl)C1.OC(S)OCF → O=C1CC(Cl)(SC(O)OCF)C1: 200, -94
- CCC#CCN.ClC=C1N2OOON12 → CCC(=C=CN)C1(CCl)N2OOON21: 164, -163
- C=NCNC.NC1OC1=C=S → CN/C=N/C/C(S)=C1\OC1N: 77, -201
- C=CC(F)(F)F.CPC(C)Cl → CPC(C)(Cl)CCC(F)(F)F: 343, -121
- C#C/C(N)=C/N.C[C@H](F)[C@@H]1CN1 → C=C(/C(N)=C/N)N1C[C@H]1[C@H](C)F: 214, -151
- C=CSCCC.S=C=NC=S → C=CSCCCC(=S)/N=C\S: 221, -43